Calculated reaction path (electronic energies, gas phase; ±0.5 kcal/mol)

NCCSCN → C=N.NCCS

16
reactant, positions in Å
N 1.4 1.4 -2.1
C 0.3 0.5 -1.8
C 0.3 0.1 -0.3
S -1.0 -1.1 -0.0
C -0.6 -1.5 1.7
N -0.8 -0.5 2.7
H 1.5 1.6 -3.0
H 1.2 2.3 -1.6
H -0.7 1.0 -2.0
H 0.4 -0.3 -2.4
H 0.2 1.0 0.3
H 1.3 -0.4 -0.1
H -1.3 -2.3 1.9
H 0.4 -1.8 1.8
H -0.2 0.3 2.6
H -1.8 -0.1 2.6

16
transition state, 53.8 kcal/mol above the reactant
N 1.0 1.6 -2.2
C -0.1 0.7 -1.9
C 0.1 0.1 -0.5
S -1.3 -1.1 -0.1
C 0.0 -1.7 2.4
N -0.3 -0.5 2.6
H 0.9 1.8 -3.2
H 0.9 2.4 -1.7
H -1.1 1.1 -1.9
H -0.1 -0.2 -2.6
H 0.2 0.9 0.2
H 1.1 -0.5 -0.5
H -0.7 -2.4 2.0
H 1.0 -2.0 2.8
H 0.3 0.2 3.0
H -1.1 -0.2 2.0

16
product, +18.5 kcal/mol relative to the reactant
N 0.7 1.5 -2.4
C -0.4 0.7 -2.0
C -0.3 0.4 -0.5
S -1.7 -0.6 0.1
C 0.8 -1.7 2.5
N 0.2 -0.8 3.0
H 0.7 1.6 -3.4
H 0.7 2.4 -2.0
H -1.4 1.2 -2.2
H -0.4 -0.2 -2.5
H -0.3 1.4 0.1
H 0.6 -0.1 -0.3
H 0.6 -2.1 1.5
H 1.7 -2.2 3.0
H 0.5 -0.6 3.9
H -1.4 -0.5 1.4

Bond lengths, start to saddle to product (Å; atoms in order): S4–C5 1.82, 2.89, 3.70; N6–H16 1.01, 1.05, 2.25; S4–H16 2.94, 2.25, 1.34


B1OCC2SCCN12 → C1=[N+]2CCS[BH-]2OC1

16
reactant, positions in Å
B -0.8 1.0 1.0
O -0.1 2.1 0.7
C 0.5 1.9 -0.6
C 0.3 0.4 -1.0
S 1.7 -0.7 -0.7
C 0.7 -1.9 0.4
C -0.8 -1.4 0.1
N -0.8 0.0 -0.0
H -1.4 0.9 2.0
H 0.1 2.6 -1.3
H 1.6 2.1 -0.5
H -0.0 0.3 -2.0
H 0.8 -2.9 0.1
H 0.9 -1.7 1.4
H -1.2 -1.9 -0.8
H -1.4 -1.7 1.0

16
transition state, 36.9 kcal/mol above the reactant
B -0.0 0.8 1.0
O 0.2 2.1 0.5
C 0.3 1.9 -0.9
C -0.1 0.5 -1.1
S 1.6 -0.4 0.4
C 0.5 -1.8 0.6
C -0.9 -1.3 0.1
N -0.8 0.1 -0.1
H -0.3 0.7 2.2
H -0.3 2.6 -1.4
H 1.4 2.1 -1.2
H -0.0 -0.0 -2.0
H 0.9 -2.6 -0.0
H 0.5 -2.1 1.6
H -1.2 -1.8 -0.9
H -1.7 -1.6 0.8

16
product, +19.8 kcal/mol relative to the reactant
B 0.3 0.7 0.9
O 0.5 2.0 0.3
C 0.1 2.0 -1.0
C -0.5 0.7 -1.2
S 1.8 -0.5 1.0
C 0.6 -1.8 1.0
C -0.5 -1.5 -0.1
N -0.5 -0.0 -0.2
H -0.2 0.7 2.0
H -0.6 2.8 -1.2
H 0.9 2.1 -1.7
H -0.9 0.3 -2.2
H 1.0 -2.8 0.7
H 0.1 -1.9 2.0
H -0.4 -1.9 -1.0
H -1.5 -1.8 0.3

Changing bonds at start, saddle and product (Å; atoms numbered as listed): C4–S5 1.85, 2.44, 3.45; B1–S5 3.48, 2.17, 1.96